Calculated reaction energies (gas phase, electronic energies; products apart; machine-learned potential, ±2 kJ/mol)

# C[C@H]1[C@@H]2C(=C=S)SS[C@]12C
  CC(=S)C(C)/C=C1/SC1=S   ΔE = 38 kJ/mol
  CC(=S)[C@H]1C(=S)C(=S)[C@@H]1C   ΔE = 9 kJ/mol
  C=C1SSC(C=S)=CC1C   ΔE = -47 kJ/mol
  CC1C([S-])=C2C3[S+]2SC13C   ΔE = 95 kJ/mol
  CC1=C(C)C1C(=C=S)SS   ΔE = 124 kJ/mol
  CC1=CC1(C)SSC#CS   ΔE = 198 kJ/mol


# C#CC1(Cl)CCC1=O
  C#CC(Cl)=C=O.C=C   ΔE = 138 kJ/mol  (retro-[2+2] cycloaddition)
  C#CC(=C)Cl.C=C=O   ΔE = 89 kJ/mol  (retro-[2+2] cycloaddition)
  C#C[C@]1(Cl)C[C@H]1C=O   ΔE = 33 kJ/mol
  C#CC1(Cl)CC=C1O   ΔE = 49 kJ/mol
  C=C1[C@H]2CC(=O)[C@@]12Cl   ΔE = 4 kJ/mol


# ON1PCC1(S)Br
  Br.ON1PC=C1S   ΔE = 88 kJ/mol  (loss of hydrogen bromide)
  O[NH+]1PCC1([S-])Br   ΔE = 45 kJ/mol  ([1,3] hydrogen shift)
  N#[PH]CC(=S)Br.O   ΔE = 54 kJ/mol  (loss of water)
  [O-][NH+]1PCC1(S)Br   ΔE = 110 kJ/mol  ([1,2] hydrogen shift)
  C=[PH](O)/N=C(/S)Br   ΔE = -154 kJ/mol
  CPN(O)C(=S)Br   ΔE = -57 kJ/mol